Isomers, calculated energies in kcal/mol (gas phase, no zero-point energy; best shapes found; machine-learned potential, ±0.6 kcal/mol)

| isomer | energy |
|---|---|
| CC1CCOCN1 | 0.0 |
| C[C@@H]1NCO[C@H]1C | 1.0 |
| C=CC(C)NCO | 13.4 |

| isomer | energy |
|---|---|
| C=C/C=C(C)/N=C/C | 0.0 |
| C=C(/C=C\C)/N=C/C | 3.1 |
| C=C/C=C(\C)NC=C | 3.6 |
| C=C[C@@H]1C(C)=N[C@H]1C | 6.3 |
| C/C=C\C1(C)N=C1C | 18.6 |

| isomer | energy |
|---|---|
| C/N=C1/C=C(NC)C1=S | 0.0 |
| C=NC(=C=S)/C=C\NC | 12.3 |
| C=NC(=C=S)/C=C/NC | 13.6 |
| C=NC1=CC(NC)C1=S | 14.2 |
| C=NC1=C(S)C(NC)=C1 | 43.1 |

| isomer | energy |
|---|---|
| CC1(N)CC=CCCN1 | 0.0 |
| C=CCCCNC(C)=N | 2.8 |
| C=CCCC/N=C(\C)N | 4.1 |
| CC(=N)C/C=C\CCN | 6.9 |
| CC1(N)CC=C[CH-]C[NH2+]1 | 48.9 |

| isomer | energy |
|---|---|
| CN[C@@]1(C)CO[C@@H](C)O1 | 0.0 |
| C/N=C(\C)COC(C)O | 7.8 |
| C/N=C(/C)OC(C)OC | 10.7 |

| isomer | energy |
|---|---|
| CCC(C)=C=C=NC | 0.0 |
| CCC1CC1=C=NC | 7.9 |
| CC=C=C(C)[C]NC | 28.1 |
| CCC1=C([C]NC)C1 | 42.1 |